Easiest reactions found, calculated (gas phase, no zero-point energy; relative to separate molecules; products apart, ions in contact; closed-shell steps only; from a machine-learned potential)

product, reaction energy, barrier (kcal/mol)

From C#CC=N.C/C=C/C=N\O
C#C[C@@H](N)[C@@H](/C=C/C)N=O	0 ± 1	27 ± 1
C=C(C=N)C(/C=C/C)N=O	-22 ± 1	37 ± 1
CCC(C=C=C=N)/C=N\O	-15 ± 1	38 ± 1

From C/N=C(\C=C/OC)OC#CBr
CN=C=CC(OC)C(Br)=C=O	-27 ± 1	25 ± 1

From CN1[C@@H]2CC[Si@H]1CO2
C=NC1CC[SiH2]CO1	21 ± 1	78 ± 1
CCC1OC=[SiH]N1C	42 ± 1	91 ± 2

From C=CNCS.CC1CP(C)N1
CC1CP(C)N1CCNCS	-14 ± 1	58 ± 1

From C=C(/N=C(/Br)CC)C(C)O
C/C=C(Br)/N=C(\C)C(C)O	-3 ± 1	39 ± 1
CC/C(Br)=N\[C@@]1(C)O[C@@H]1C	6 ± 1	59 ± 1
C=CC(=C)/N=C(/Br)CC.O	12 ± 1	68 ± 1

From CC(C)C(=O)F.NC1=C(N)NC1
CC(C)[C@@H](F)O[C@@]1(N)CNC1=N	-13 ± 1	43 ± 1

From CC[C@@H](F)[C@H](F)[C@H](C)Br
Br.C=C[C@@H](F)[C@H](F)CC	23 ± 1	60 ± 1
CC/C=C(/F)C(C)Br.F	14 ± 1	64 ± 1
Br.C/C=C(/F)C(F)CC	21 ± 1	64 ± 1
C/C=C/[C@H](F)[C@H](C)Br.F	13 ± 1	65 ± 1
CCC(F)/C=C(\C)Br.F	14 ± 1	66 ± 1
CC/C(F)=C\C(C)Br.F	11 ± 1	70 ± 1
C/C=C\[C@H](F)[C@H](C)Br.F	14 ± 1	71 ± 1
CC[C@@H](F)[C@H](C)[C@H](F)Br	1 ± 1	79 ± 1

From CCC(CSNCN)PS
C=NSCC(CC)PS.N	11 ± 1	53 ± 1
CCC(C=S)PS.NCN	11 ± 1	55 ± 1
C=N.CCC(CSN)PS	19 ± 1	62 ± 1
CCC(C)P[S-].NC[NH+]=S	31 ± 2	69 ± 1